Computed reactions and their energies (gas phase, no zero-point energy; products apart; from a machine-learned potential)

# CC1=C(CCO)CCC=N1
  CC1=NCCC=C1CCO   energy change -5 ± 3 kJ/mol
  CC1=NCCC/C1=C\CO   energy change -1 ± 3 kJ/mol
  CC1=NC[C@H]2C[C@@]12CCO   energy change 27 ± 3 kJ/mol
  CC1=N[C@H]2C[C@H]2[C@H]1CCO   energy change 36 ± 3 kJ/mol
  CC1=NCCC[C@]12C[C@H]2O   energy change 30 ± 3 kJ/mol
  C=CC1=C(C)N=CCC1.O   energy change 36 ± 3 kJ/mol
  C[C@H]1N=CCC[C@@]12CCO2   energy change 38 ± 3 kJ/mol
# C=CC(=C)N(C)C
  CN(C)C1=CCC1   energy change 22 ± 2 kJ/mol
  C=C[C-](C)[N+](=C)C   energy change 86 ± 2 kJ/mol
# C[C@H]1CNC(=O)[C@H](C)C1
  C[C@H]1CN=C(O)[C@H](C)C1   energy change 41 ± 3 kJ/mol
  CC1=C(O)NCC(C)C1   energy change 91 ± 3 kJ/mol
  CC(=C=O)CC(C)CN   energy change 164 ± 3 kJ/mol
  C[C@@H](C=N)C[C@@H](C)C=O   energy change 139 ± 3 kJ/mol
  CCCC(C)CN=C=O   energy change 58 ± 3 kJ/mol
# C=CC(=C)Cl
  ClC1=CCC1   energy change 38 ± 2 kJ/mol
  C#CC=C.Cl   energy change 135 ± 2 kJ/mol
  C=C1CC1Cl   energy change 95 ± 2 kJ/mol
  C=C=C=C.Cl   energy change 170 ± 2 kJ/mol
  C=C=C(C)Cl   energy change 59 ± 2 kJ/mol
  C=C/C=C/Cl   energy change 3 ± 1 kJ/mol
# C=CO[C@H](N)[C@H](C)C#N
  CC(C#N)C=N.CC=O   energy change 38 ± 3 kJ/mol
# C[O+](C1CS1)[B-](F)(F)F
  CSC/C=[O+]/[B-](F)(F)F   energy change -71 ± 3 kJ/mol
  C[O+](CC=S)[B-](F)(F)F   energy change 14 ± 3 kJ/mol
  CF.FB(F)OC1CS1   energy change 84 ± 3 kJ/mol
  C=C(S)[O+](C)[B-](F)(F)F   energy change 15 ± 3 kJ/mol
# C/C=C1\OCCN1C(C)=O
  C=C([O-])[N+]1=C(CC)OCC1   energy change 113 ± 3 kJ/mol
  C=C=O.CCC1=NCCO1   energy change 99 ± 3 kJ/mol
  CC#COCC/N=C(\C)O   energy change 201 ± 3 kJ/mol
  C/C=C1/NCCO1.C=C=O   energy change 160 ± 3 kJ/mol
# C[C@]1(Br)C[C@H]1S/C=C/S
  C=C[C@](C)(Br)[C@H](S)C=S   energy change -29 ± 3 kJ/mol
  C[C@]1(Br)C[C@H]1SCC=S   energy change 1 ± 3 kJ/mol
  CC1=CC1.S=CC(S)Br   energy change 206 ± 3 kJ/mol
  C[C@]1(Br)C[C@H]1S/[C-]=C/[SH2+]   energy change 323 ± 3 kJ/mol
  C[C@]1(Br)C[C@H]1[C@H](S)C=S   energy change -7 ± 3 kJ/mol
  CC1(Br)C=C1.S/C=C/S   energy change 190 ± 3 kJ/mol